Computed reactions, easiest found (gas phase, no zero-point energy; products apart; closed-shell steps only; machine-learned potential)

**CCC#CCN1C=C1CC**

| product | reaction energy (kcal/mol) | barrier (kcal/mol) | kind |
|---|---|---|---|
| C=C=C(CC)C1N=C1CC | -41.2 ± 0.7 | 12.6 ± 0.7 | [3,3] sigmatropic shift |

**CC(C)CCC1=CSC1**

| product | reaction energy (kcal/mol) | barrier (kcal/mol) | kind |
|---|---|---|---|
| C=C(C=S)CCC(C)C | -4.6 ± 0.6 | 28.9 ± 0.6 | ring opening |
| CC(C)CCC1C=[S+][CH-]1 | 42.4 ± 0.6 | 59.6 ± 0.7 | [1,2] hydrogen shift |
| C=[S+][CH-]/C=C/CC(C)C | 28.3 ± 0.6 | 103.6 ± 0.7 |  |
| CSC=C=CCC(C)C | 12.1 ± 0.6 | 104.8 ± 0.7 |  |

**CC=C=C1CC=C(Cl)C1N**

| product | reaction energy (kcal/mol) | barrier (kcal/mol) | kind |
|---|---|---|---|
| CC=C=C1C=CC(Cl)=C1.N | 7.2 ± 0.7 | 56.9 ± 0.7 | loss of ammonia |
| CC=C=C1CC1/C(Cl)=C\N | 29.4 ± 0.7 | 66.5 ± 2.1 | [1,3] shift of a group |
| C/C=C/C1=CC=C(Cl)C1N | -17.8 ± 0.7 | 75.3 ± 0.7 | [1,3] hydrogen shift |
| C/C=C\C1=CC=C(Cl)C1N | -15.1 ± 0.7 | 91.4 ± 2.1 | [1,3] hydrogen shift |
| CC=C=CC/C=C(/Cl)C=N | 12.9 ± 0.7 | 95.3 ± 0.7 |  |
| C[C@H]1C=C2CC=C(Cl)[C@H]2N1 | -17.6 ± 0.7 | 107.5 ± 0.7 |  |

**N[C@H]1C[C@@H]2O[C@@H](F)N12**

| product | reaction energy (kcal/mol) | barrier (kcal/mol) | kind |
|---|---|---|---|
| NC1CC=N1.O=CF | -2.5 ± 0.6 | 38.6 ± 0.6 | retro-[2+2] cycloaddition |
| NC(CC=O)/N=C/F | -21.7 ± 0.6 | 40.3 ± 0.6 |  |
| C=COC(F)/N=C/N | -19.0 ± 0.6 | 54.8 ± 0.6 |  |
| N=CC[C@H]1N[C@H](F)O1 | -9.7 ± 0.6 | 60.1 ± 0.6 |  |